Retro-[2+2] cycloaddition, calculated barrier and reaction energy (gas phase, electronic energies; products apart; closed-shell steps only)

barrier, reaction energy in eV
CSC=C=N[C@]1(N)C[C@@H](C)O1 → C=C(N)N=C=CSC.CC=O: 1.79 ± 0.03, 0.51 ± 0.03
CCC(C)N1OCC1=N → C=O.CCC(C)N=C=N: 1.82 ± 0.09, -1.07 ± 0.03
N=C[C@H]1OC[C@@H]1C=O → C=CC=O.N=CC=O: 1.96 ± 0.09, 0.15 ± 0.02
C[C@]12CNN[C@H]1OC2 → C=O.CC1=CNNC1: 2.00 ± 0.03, 0.76 ± 0.02
CC(C)SC1(CN)CCS1 → C=C(CN)SC(C)C.C=S: 2.02 ± 0.09, 1.36 ± 0.03
CSC=C=N[C@]1(N)C[C@@H](C)O1 → C=CC.CSC=C=NC(N)=O: 2.32 ± 0.03, -0.25 ± 0.03
N#C[C@]1(Cl)C[C@H](Br)O1 → C=C(Cl)C#N.O=CBr: 2.38 ± 0.09, 0.04 ± 0.02
CC1(C)CCN1C#N → C=C.CC(C)=NC#N: 2.52 ± 0.09, 0.60 ± 0.02
N=C[C@H]1OC[C@@H]1C=O → C=O.N=C/C=C/C=O: 2.67 ± 0.02, 0.26 ± 0.02
NCC1CPO1 → C=P.NCC=O: 2.70 ± 0.02, 1.27 ± 0.02
CC(C)SC1(CN)CCS1 → C=C.CC(C)SC(=S)CN: 2.85 ± 0.03, 0.73 ± 0.03
C=C=CC1(Br)CCC1 → C=C.C=C=CC(=C)Br: 3.15 ± 0.09, 1.01 ± 0.02